Calculated relative energies of isomers, kcal/mol (electronic energies, gas phase; best shapes found; ±0.6 kcal/mol)

C=C(Cl)/C(C)=N/C=N  0.0
C=C(Cl)/C(C)=C\N=N  23.0
C=C(Cl)[C@@]1(C)[C@H]2NN21  53.5

CCC(CC)/N=C(/C)S  0.0
CCC(CC)=NC(C)S  6.1
C/C=C(\CC)NC(C)S  8.2